Calculated start, saddle point and product (electronic energies, gas phase; ±0.6 kcal/mol)

CN1/C(=C/O)C1S → CN/C(C=S)=C/O

Start (Å)
C 1.18 -1.29 -1.04
N -0.01 -0.45 -0.94
C -0.37 -0.01 0.35
C -0.89 -0.38 1.51
O -1.12 0.45 2.57
C 0.22 0.96 -0.55
S -0.67 2.26 -1.38
H 1.60 -1.19 -2.04
H 0.88 -2.33 -0.90
H 1.93 -1.03 -0.29
H -1.18 -1.40 1.71
H -0.87 1.35 2.32
H 1.26 1.25 -0.38
H -1.86 1.66 -1.31

Saddle point (Å), 30.8 kcal/mol above the start
C 0.87 -1.26 -1.20
N -0.09 -0.22 -0.85
C -0.28 0.20 0.50
C -0.87 -0.22 1.60
O -0.96 0.49 2.75
C 0.34 1.18 -0.37
S -0.76 2.20 -1.34
H 1.23 -1.09 -2.21
H 0.38 -2.23 -1.16
H 1.71 -1.26 -0.50
H -1.31 -1.21 1.68
H -0.66 1.38 2.59
H 1.40 1.37 -0.31
H -0.90 0.52 -1.55

Product (Å), -34.0 kcal/mol from the start
C 1.34 -1.43 -0.46
N 0.15 -0.76 -0.99
C -0.34 0.29 -0.16
C -1.40 0.06 0.68
O -2.01 0.95 1.44
C 0.30 1.55 -0.29
S -0.03 2.94 0.54
H 1.65 -2.21 -1.15
H 1.17 -1.86 0.53
H 2.15 -0.71 -0.38
H -1.84 -0.93 0.73
H -1.52 1.81 1.36
H 1.09 1.57 -1.04
H -0.58 -1.43 -1.18

Changing bonds at start, saddle and product (Å; atoms numbered as listed): N2–C6 1.48, 1.54, 2.42; S7–H14 1.34, 1.70, 4.73; N2–H14 2.83, 1.30, 1.01


FC[C@H]1[C@H]2C=CC=C[C@H]21 → FCC1C=CC=CC=C1 (ring opening)

Start (Å)
C -0.43 -0.71 1.71
C -0.04 -1.50 0.69
C 0.72 -1.00 -0.45
C 0.16 0.06 -1.36
C 1.20 0.47 -0.36
C 0.84 1.19 0.87
C 0.03 0.67 1.81
C -1.25 0.53 -1.25
F -2.06 -0.27 -2.06
H -1.00 -1.12 2.53
H -0.28 -2.56 0.71
H 1.39 -1.71 -0.93
H 0.52 0.01 -2.38
H 2.17 0.70 -0.77
H 1.29 2.17 1.03
H -0.22 1.24 2.69
H -1.63 0.46 -0.24
H -1.35 1.55 -1.61

Saddle point (Å), 6.5 kcal/mol above the start
C -0.49 -0.66 1.66
C -0.02 -1.53 0.69
C 0.58 -1.14 -0.52
C 0.17 0.05 -1.30
C 1.18 0.67 -0.40
C 0.88 1.20 0.87
C -0.05 0.67 1.74
C -1.25 0.53 -1.25
F -2.02 -0.29 -2.07
H -1.03 -1.07 2.50
H -0.03 -2.59 0.91
H 1.24 -1.84 -1.02
H 0.52 0.00 -2.32
H 2.14 0.90 -0.84
H 1.49 2.02 1.21
H -0.27 1.22 2.65
H -1.67 0.49 -0.25
H -1.32 1.55 -1.63

Product (Å), -4.5 kcal/mol from the start
C -0.40 -0.68 1.73
C -0.02 -1.63 0.71
C 0.36 -1.36 -0.55
C 0.29 0.00 -1.19
C 1.12 0.98 -0.40
C 0.92 1.27 0.90
C 0.01 0.61 1.81
C -1.13 0.51 -1.34
F -1.83 -0.33 -2.20
H -0.99 -1.06 2.55
H -0.03 -2.67 1.02
H 0.69 -2.18 -1.17
H 0.70 -0.07 -2.19
H 1.91 1.50 -0.93
H 1.52 2.07 1.33
H -0.27 1.17 2.69
H -1.66 0.52 -0.38
H -1.14 1.51 -1.77

Bond lengths, start to saddle to product (Å; atoms in order): C3–C5 1.55, 1.91, 2.46